Calculated relative energies of isomers, kJ/mol (gas phase, no zero-point energy; best shapes found; ±2 kJ/mol)

CC/C(=N/CS)ON < C/C=C(/NCS)ON < CC/C(=[NH+]/C[S-])ON
0, 27, 99